Isomers, calculated energies in kcal/mol (gas phase, electronic energies; best shapes found; from a machine-learned potential, ±0.8 kcal/mol)

isomer,energy
C[C@@H](O)C1=C[C@@H](O)[C@@H]2C[C@H]2S1,0.0
C[C@H](C=S)[C@H](O)C#C[C@@H](C)O,2.0
C[C@@H](O)C#C[C@@H](O)CCC=S,4.1
C[C@@H](O)C#C[C@@H](O)[C@@H]1C[C@H]1S,11.5